Easiest reactions found, calculated (gas phase, electronic energies; products apart; closed-shell steps only; from a machine-learned potential)

CC(C)CC(=O)/C=C/CC(=O)O
* C=C(O)/C=C/CC(=O)O.C=CC, Ea = 63 ± 1 kcal/mol, reaction energy 34 ± 1 kcal/mol  (loss of propene)
* CC(C)CC(=O)[C@H]1C=C[C@@H](O)O1, Ea = 83 ± 2 kcal/mol, reaction energy 19 ± 1 kcal/mol

CN(C)CC(=O)/C=C\N
* CN(C)C/C(O)=C/C=N, Ea = 10 ± 1 kcal/mol, reaction energy 6 ± 1 kcal/mol  ([1,5] hydrogen shift)

CC(=O)/C=C/C1CCC1
* C=C(O)/C=C/C1CCC1, Ea = 68 ± 1 kcal/mol, reaction energy 10 ± 1 kcal/mol  ([1,3] hydrogen shift)
* CC(O)=C=CC1CCC1, Ea = 71 ± 1 kcal/mol, reaction energy 27 ± 1 kcal/mol  ([1,3] hydrogen shift)
* CC(=O)C[C@H]1[C@H]2CC[C@H]21, Ea = 88 ± 1 kcal/mol, reaction energy 13 ± 1 kcal/mol